Calculated relative energies of isomers, kJ/mol (gas phase, no zero-point energy; best shapes found; ±2 kJ/mol)

C=CC1=CSS1 < C=CC(=S)C=S < C=CC(S)=C=S < C=C=C(S)C=S
0, 42, 47, 103

C=C(F)/C(C=O)=N/S < O=CC1=C(F)CN1S < O/C=C1/C(F)=CN1S
0, 87, 121

CC([SiH3])N1C=CCC1 < CC([SiH2-])[N+]1=CCCC1 < CC([SiH3])[NH+]1C=C[CH-]C1
0, 134, 190

C[Si]1(C)CC(=O)SN1 < C[Si](C)(S)NC=C=O < C[Si]1(C)CC(=O)N1S < C[Si]1(C)C=C(O)SN1 < C[Si](C)(C=C=O)NS
0, 34, 35, 62, 66

CCOC(=N)NC1CC1 < CCOCC/C=N\C=N < CCON(C=N)C1CC1
0, 43, 203

C1=N[C@H]2C[C@H]2N1 < C1=N[C@@H]2N[C@@H]2C1 < N=CC1CC=N1 < C1=CN2CC2N1 < C1=N[C@@H]2C[C@H]1N2 < C1[C@@H]2[C@@H]3N[C@H]1N23
0, 24, 62, 72, 91, 181